Calculated reactions, lowest barriers found (electronic energies, gas phase; relative to the pair in contact; products in contact; machine-learned potential, ±0.03 eV)

C=C=CCCl.C=[N+]([O-])[O-]

| product | reaction energy (eV) | barrier (eV) | kind |
|---|---|---|---|
| C=CC(=C)C[N+](=O)[O-].[Cl-] | -2.15 | 0.54 |  |
| C=CC(=C)O[N+](=C)[O-].[Cl-] | -0.89 | 0.67 |  |
| C#CC=C.C[N+](=O)[O-].[Cl-] | -0.88 | 0.89 | loss of chloride |
| C=C=C=C.C=[N+]([O-])O.[Cl-] | -0.23 | 0.94 | loss of chloride |
| C=[C-]/C=C/Cl.C[N+](=O)[O-] | 0.91 | 1.32 | hydrogen transfer between molecules |